Calculated reactions, lowest barriers found (electronic energies, gas phase; products apart; closed-shell steps only; machine-learned potential)

{"reactant": "CN(N)CC1OCC1=O", "reactions_kj_mol": [{"product": "CN1C[C@H]2OC[C@@]2(O)N1", "barrier": 226, "reaction_energy": -28, "error": 3}, {"product": "C=C=O.CN(N)CC=O", "barrier": 229, "reaction_energy": 25, "error": 9, "type": "retro-[2+2] cycloaddition"}, {"product": "CN(N)/C=C/OCC=O", "barrier": 254, "reaction_energy": 20, "error": 3}, {"product": "CN(N)/C=C\\C(=O)CO", "barrier": 270, "reaction_energy": -91, "error": 3}, {"product": "C=O.CN(N)CC=C=O", "barrier": 274, "reaction_energy": 57, "error": 9, "type": "retro-[2+2] cycloaddition"}, {"product": "CN(N)CC1OC=C1O", "barrier": 340, "reaction_energy": 83, "error": 3}, {"product": "CN1CCOCC(=O)N1", "barrier": 346, "reaction_energy": -112, "error": 3}]}

---

{"reactant": "C=C(Cl)CC(C)COC", "reactions_kj_mol": [{"product": "C=C(C)Cl.C=CCOC", "barrier": 251, "reaction_energy": 110, "error": 3}, {"product": "C#CCC(C)COC.Cl", "barrier": 281, "reaction_energy": 132, "error": 3, "type": "loss of hydrogen chloride"}, {"product": "C=C=CC(C)COC.Cl", "barrier": 289, "reaction_energy": 129, "error": 3, "type": "loss of hydrogen chloride"}, {"product": "C=C(C)CC(=C)Cl.CO", "barrier": 308, "reaction_energy": 65, "error": 3, "type": "loss of methanol"}, {"product": "C=C(Cl)CC(C)C.C=O", "barrier": 380, "reaction_energy": 37, "error": 9, "type": "loss of formaldehyde"}, {"product": "C[C@H]1COCC[C@H](Cl)C1", "barrier": 439, "reaction_energy": -77, "error": 3}, {"product": "C=C(Cl)CC(CC)CO", "barrier": 478, "reaction_energy": -32, "error": 9}]}

---

{"reactant": "C[C@H]1O[C@@](C)([C@H](C)O)[SiH2]1", "reactions_kj_mol": [{"product": "C=C([SiH2][C@@H](C)O)[C@H](C)O", "barrier": 255, "reaction_energy": -25, "error": 3}, {"product": "CC(=[SiH2])C(C)O.CC=O", "barrier": 260, "reaction_energy": 127, "error": 9, "type": "retro-[2+2] cycloaddition"}, {"product": "C=C[SiH2][C@@](C)(O)[C@H](C)O", "barrier": 264, "reaction_energy": -22, "error": 3}, {"product": "C/C(O)=C(\\C)[SiH2]C(C)O", "barrier": 272, "reaction_energy": -55, "error": 3}, {"product": "C=C[C@]1(C)O[C@H](C)[SiH2]1.O", "barrier": 299, "reaction_energy": 74, "error": 3, "type": "loss of water"}]}